Computed reactions, easiest found (gas phase, electronic energies; products apart; from a machine-learned potential)

From C#CSC1CCC(=C)C1

| product | barrier (kcal/mol) | reaction energy (kcal/mol) | kind |
|---|---|---|---|
| C=C1CC=CC1.C=C=S | 40.1 ± 0.6 | 9.1 ± 0.6 |  |
| C=C1C=CCC1.C=C=S | 40.4 ± 0.6 | 5.0 ± 0.6 |  |
| C=CCCC(=C)C=C=S | 63.0 ± 2.1 | -1.5 ± 0.6 |  |
| C#CS.C=C1CC=CC1 | 63.1 ± 2.1 | 24.9 ± 0.6 |  |
| C=C1CC2(C=CCC2)S1 | 106.7 ± 2.7 | -21.9 ± 0.6 |  |

* * *

From C[C@@H]1/C(=C/N)O[C@H]1N

| product | barrier (kcal/mol) | reaction energy (kcal/mol) | kind |
|---|---|---|---|
| CC(C=N)C(=O)CN | 31.6 ± 0.6 | -13.7 ± 0.6 |  |
| CC=C=CN.NC=O | 62.1 ± 0.6 | 11.2 ± 0.6 | retro-[2+2] cycloaddition |